Calculated reaction path (gas phase, no zero-point energy; ±3 kJ/mol)

C#C/C(N)=C(\CC)CCC → C#CC(=N)C(=C)CC.CC (loss of ethane)

Start (Å)
C 0.5 3.7 -0.6
C 0.7 2.5 -0.3
C 1.0 1.2 0.2
N 2.3 1.0 0.6
C 0.0 0.2 0.2
C -1.4 0.5 -0.1
C -2.2 0.8 1.2
C 0.3 -1.1 0.7
C 0.9 -2.1 -0.3
C 0.0 -2.3 -1.5
H 0.3 4.7 -1.0
H 2.9 1.6 0.1
H 2.6 0.0 0.4
H -1.5 1.4 -0.7
H -1.9 -0.3 -0.6
H -1.8 1.7 1.7
H -2.2 0.0 1.9
H -3.3 1.0 1.0
H -0.6 -1.6 1.1
H 1.0 -1.1 1.6
H 1.2 -3.0 0.1
H 1.9 -1.6 -0.7
H 0.5 -3.0 -2.2
H -0.2 -1.4 -2.0
H -0.9 -2.7 -1.2

Saddle point (Å), 274 kJ/mol above the start
C 0.3 3.1 -1.1
C 0.4 2.1 -0.5
C 0.7 0.9 0.2
N 2.0 0.5 0.4
C -0.4 0.1 0.7
C -1.8 0.3 0.3
C -2.6 0.9 1.5
C -0.1 -1.0 1.5
C 2.0 -1.9 -0.9
C 0.9 -1.5 -1.8
H 0.1 4.1 -1.6
H 2.6 1.1 -0.0
H 2.1 -0.5 0.2
H -1.8 1.1 -0.5
H -2.3 -0.6 -0.1
H -2.2 1.8 1.8
H -2.7 0.2 2.3
H -3.7 1.1 1.2
H -0.8 -1.7 1.7
H 0.9 -1.2 1.8
H 1.8 -2.7 -0.2
H 3.0 -1.8 -1.2
H 1.3 -1.4 -2.8
H 0.6 -0.4 -1.5
H 0.0 -2.1 -1.8

Product (Å), 80 kJ/mol from the start
C 0.1 2.9 -0.8
C 0.4 2.0 -0.1
C 0.7 0.9 0.8
N 1.8 0.8 1.4
C -0.4 -0.1 1.0
C -1.8 0.1 0.5
C -2.5 1.1 1.3
C -0.1 -1.3 1.7
C 2.1 -1.8 -1.4
C 0.9 -1.2 -2.1
H -0.0 3.7 -1.5
H 2.4 1.6 1.1
H 2.1 -1.5 -0.4
H -1.7 0.5 -0.5
H -2.3 -0.8 0.5
H -2.0 2.1 1.4
H -2.7 0.8 2.4
H -3.5 1.3 0.9
H -0.8 -2.0 1.9
H 0.9 -1.4 2.1
H 2.0 -2.9 -1.5
H 3.0 -1.5 -1.9
H 0.8 -1.5 -3.2
H 1.0 -0.1 -2.1
H -0.0 -1.4 -1.7

Changing bonds at start, saddle and product (Å; atoms numbered as listed): N4-H13 1.01, 1.07, 2.89; C8-C9 1.53, 3.25, 3.85; C9-H13 2.78, 1.78, 1.09


CCC(C)OS(=O)(=O)O → CCC(C)[OH+]S(=O)(=O)[O-] ([1,3] hydrogen shift)

Start (Å)
C 0.9 1.9 -0.3
C 0.4 0.5 0.1
C -0.2 0.4 1.5
C -0.6 -1.0 1.9
O -0.7 0.1 -0.8
S -0.4 -0.7 -2.1
O 0.8 -0.3 -2.7
O -1.6 -0.7 -2.8
O -0.1 -2.1 -1.4
H 1.7 2.2 0.4
H 0.1 2.6 -0.1
H 1.2 1.9 -1.3
H 1.2 -0.2 -0.0
H 0.6 0.8 2.2
H -1.0 1.1 1.6
H -1.0 -1.0 2.9
H -1.3 -1.4 1.2
H 0.3 -1.7 1.9
H 0.6 -2.5 -1.9

Saddle point (Å), 149 kJ/mol above the start
C 0.4 1.9 -0.3
C 0.4 0.5 0.1
C 0.1 0.2 1.5
C 0.1 -1.3 1.9
O -0.7 -0.2 -0.7
S -0.4 -0.7 -2.4
O 0.9 -0.4 -2.6
O -1.4 -0.0 -3.1
O -0.7 -2.0 -1.9
H 1.2 2.4 0.2
H -0.5 2.4 -0.0
H 0.6 2.0 -1.4
H 1.3 -0.0 -0.2
H 0.9 0.7 2.1
H -0.8 0.7 1.8
H 0.0 -1.4 3.0
H -0.7 -1.8 1.5
H 1.0 -1.8 1.6
H -0.8 -1.4 -0.8

Product (Å), 57 kJ/mol from the start
C 0.2 1.8 -0.4
C 0.4 0.4 0.1
C 0.2 0.3 1.6
C 0.3 -1.2 2.1
O -0.7 -0.4 -0.6
S -0.4 -0.8 -2.6
O 1.1 -0.7 -2.6
O -1.1 0.3 -3.1
O -0.9 -2.1 -2.5
H 0.9 2.5 0.1
H -0.8 2.2 -0.2
H 0.3 1.9 -1.5
H 1.3 0.0 -0.2
H 0.9 0.9 2.1
H -0.8 0.7 1.8
H 0.2 -1.2 3.2
H -0.5 -1.8 1.7
H 1.2 -1.6 1.8
H -0.7 -1.3 -0.2

Bond lengths, start to saddle to product (Å; atoms in order): O9-H19 0.96, 1.28, 2.43; O5-H19 3.14, 1.22, 0.97